Computed reactions, easiest found (gas phase, no zero-point energy; relative to separate molecules; ±0.7 kcal/mol)

{"reactant": "Br.C#CCC=C", "reactions_kcal_mol": [{"product": "C#CCC(C)Br", "barrier": 32.9, "reaction_energy": -23.8, "type": "addition"}, {"product": "C=CCC(=C)Br", "barrier": 35.1, "reaction_energy": -32.4, "type": "addition"}, {"product": "C#CCCCBr", "barrier": 38.2, "reaction_energy": -22.4, "type": "addition"}, {"product": "C=CC/C=C/Br", "barrier": 41.3, "reaction_energy": -30.5, "type": "addition"}]}


{"reactant": "C=CCC.c1ccncc1", "reactions_kcal_mol": [{"product": "CC[C@H]1C[C@@H]2C=C[C@H]1N=C2", "barrier": 30.5, "reaction_energy": -5.1, "type": "[4+2] cycloaddition"}, {"product": "C/C=C/CC1C=CN=CC1", "barrier": 50.9, "reaction_energy": 7.0, "type": "addition"}, {"product": "C/C=C\\CC1C=NC=CC1", "barrier": 50.9, "reaction_energy": 8.1, "type": "addition"}, {"product": "CC/C=C\\C1C=CCC=N1", "barrier": 56.7, "reaction_energy": 10.2, "type": "addition"}, {"product": "C=C[C@H](C)[C@@H]1C=CCC=N1", "barrier": 70.6, "reaction_energy": 8.5, "type": "addition"}, {"product": "CCCCC1C=CC=C=N1", "barrier": 96.8, "reaction_energy": 46.9, "type": "addition"}]}